Lowest calculated barriers found (electronic energies, gas phase; relative to separate molecules; products apart, ions in contact; closed-shell steps only)

Reactions of CC1COCOC1=S
- CC1COCSC1=O: ΔE -10.3 ± 0.6 kcal/mol   barrier 52.3 ± 0.6 kcal/mol
- CC1=C(S)OCOC1: ΔE 5.8 ± 0.6 kcal/mol   barrier 58.7 ± 0.6 kcal/mol
- CC(C=S)COC=O: ΔE -4.4 ± 0.6 kcal/mol   barrier 61.3 ± 0.6 kcal/mol
- C=CC.C=O.O=C=S: ΔE 11.2 ± 0.6 kcal/mol   barrier 66.5 ± 0.6 kcal/mol
- C=C(C)C(=S)OCO: ΔE -0.5 ± 0.6 kcal/mol   barrier 68.0 ± 0.6 kcal/mol
- CC(=C=S)COCO: ΔE 21.4 ± 0.6 kcal/mol   barrier 76.5 ± 0.6 kcal/mol
- C[C@@H]1[C@H]2OCO[C@@]12S: ΔE 25.6 ± 0.6 kcal/mol   barrier 79.8 ± 0.6 kcal/mol

Reactions of C[C@@H]1CO[C@]1(C)S[C@@H](C)F
- C/C=C(/C)SC(C)F.C=O: ΔE 11.9 ± 0.7 kcal/mol   barrier 53.0 ± 0.7 kcal/mol
- C=C(S[C@@H](C)F)[C@H](C)CO: ΔE -4.2 ± 0.7 kcal/mol   barrier 65.7 ± 0.7 kcal/mol

Reactions of C/C=C\OP(=O)(OC)OC
- C=CC1OP1(O)(OC)OC: ΔE 49.3 ± 0.7 kcal/mol   barrier 60.9 ± 0.7 kcal/mol

Reactions of COC(CN)NO
- C=N.COC=N.O: ΔE -10.5 ± 0.5 kcal/mol   barrier 57.7 ± 0.5 kcal/mol
- CO.NC/C=N/O: ΔE 8.6 ± 0.5 kcal/mol   barrier 58.2 ± 0.5 kcal/mol
- COC(=N)CN.O: ΔE -37.6 ± 0.5 kcal/mol   barrier 63.9 ± 0.5 kcal/mol
- CO[C-](C[NH3+])NO: ΔE 68.1 ± 0.5 kcal/mol   barrier 72.0 ± 0.5 kcal/mol
- C=[NH2+].COC=N.[OH-]: ΔE 65.1 ± 2.1 kcal/mol   barrier 73.1 ± 2.1 kcal/mol
- CONC(O)CN: ΔE -4.0 ± 0.5 kcal/mol   barrier 87.4 ± 0.5 kcal/mol

Reactions of CC(=O)Cl.OO
- CC(=O)OO.Cl: ΔE -13.4 ± 0.4 kcal/mol   barrier 18.7 ± 0.5 kcal/mol
- CC(O)(Cl)OO: ΔE -8.4 ± 0.4 kcal/mol   barrier 36.4 ± 0.4 kcal/mol
- C.O=C(Cl)OO: ΔE -3.2 ± 0.4 kcal/mol   barrier 75.3 ± 0.5 kcal/mol

Reactions of C=[N+](C)[O-].NCC=O
- CN1COC(CN)O1: ΔE -20.7 ± 0.6 kcal/mol   barrier 6.5 ± 0.6 kcal/mol
- CN(O)CNCC=O: ΔE -17.1 ± 0.6 kcal/mol   barrier 22.7 ± 0.6 kcal/mol
- C=[N+]([O-])CC(O)CN: ΔE -19.7 ± 0.6 kcal/mol   barrier 23.2 ± 0.6 kcal/mol
- CN(O)CC(=O)CN: ΔE -25.2 ± 0.6 kcal/mol   barrier 33.8 ± 0.6 kcal/mol
- C=NOC(CN)OC: ΔE -14.2 ± 0.6 kcal/mol   barrier 58.2 ± 0.6 kcal/mol